Addition: 6 computed examples (electronic energies, gas phase; relative to separate molecules; closed-shell steps only; from a machine-learned potential)

barrier, reaction energy in kcal/mol
NBCN=O.NC1=C(F)SC1 | N=C1CSC1(F)ONCBN | 19 ± 2 | -30 ± 1
C=CSCCN.OC1=C2CC12O | C[C@@H](SCCN)[C@@]1(O)C2=C[C@]21O | 31 ± 1 | -24 ± 1
CC#CPC.CSN=C=S | CC#CP(C)N(C=S)SC | 39 ± 2 | -21 ± 1
ClCOC1=CC1.N=C1C=NCO1 | NC1(C2(OCCl)C=C2)C=NCO1 | 42 ± 1 | -17 ± 1
C=CCON.NCC(O)CCl | C[C@@H](CON)NC[C@@H](O)CCl | 53 ± 1 | -19 ± 1
CC#CPCN.CC(CN)SO | C/C=C(/OSC(C)CN)PCN | 61 ± 1 | -18 ± 1